Isomers by computed energy, kJ/mol (electronic energies, gas phase; best shapes found; ±3 kJ/mol)

isomer,energy
CC1=CCSC1(C#N)CCl,0
CC1=CCSCC1(Cl)C#N,11
C=C[C@H](C)[C@@](Cl)(C#N)C=S,110
C=C[C@H](C)[C@](Cl)(C#N)C=S,114
C/C=C(/C)C(Cl)(C#N)C=S,120
ClC12[C]NCC1=CCSC2,156

isomer,energy
CS(=O)(=O)/C=C/CCC=O,0
CS(=O)(=O)/C=C\CCC=O,6
C=COC(C=C)S(C)(=O)=O,86
C=CC1OC(C)OS1(=C)=O,207
C=CC1OCCOS1(=C)=O,249